Isomers by computed energy, kcal/mol (gas phase, no zero-point energy; best shapes found; machine-learned potential, ±0.6 kcal/mol)

CN1C(=N)C=NC1=C=O  0.0
CN=C=N/C=N\C=C=O  14.5
C/N=C1\NC1N=C=C=O  67.3

C/N=C(\C)C(F)NC=S  0.0
C=C1C(F)NCSN1C  18.6
C=NC(F)/C(C)=[N+](/C)[S-]  28.8
C=NC(F)C(=C)N(C)S  34.1

C=C(C(C)=O)[C@@H](N)[C@@H](C)C=S  0.0
C=C(C(C)=O)C(N)/C(C)=C/S  0.2
C=C1O[C@@H](S)[C@H](C)[C@H](N)C1=C  3.9
C=C(O)C(=C)[C@@H](N)[C@@H](C)C=S  13.2

B[C@](C)(N)C[C@@H](C)C(=O)CC  0.0
CC1=N[O+](C(C)(C)C(C)C)[BH2-]1  24.0
B[C@@]1(C)C[C@@H](C)C(C)(C)ON1  30.7

C[SiH2][C@@H](C)C(=O)[C@@H](O)Cl  0.0
C[SiH2][C@@H](C)[C@](O)(Cl)C=O  4.4
C[SiH2][C@@H](C)[C@@](O)(Cl)C=O  5.0
C[SiH2]/C(C)=C(/O)C(O)Cl  10.1

Clc1ccc(C2=NCCO2)cc1  0.0
C/C=N\C(=O)c1ccc(Cl)cc1  1.3
ClC1=C=CC(C2=NCCO2)=CC1  75.1

NC(C=O)C(=O)S  0.0
COC(=N)C(=O)S  3.3
N=C(CO)C(=O)S  4.4
NC1(S)COC1=O  6.0
NC1(C(=O)S)CO1  18.7
NC1(C(O)=S)CO1  21.5
NC1=COC1(O)S  38.2

C=C1COC/C1=C(O)/C=N\C  0.0
C=C(C(O)=C=NC)C(C)C=O  5.3
CN=C=C(O)C1=C(C)COC1  7.6
C/N=C1\C(O)=C2COCC21C  9.8
C=N[C]/C(O)=C1/COCC1C  20.9

CC(=O)C1=NCCO1  0.0
O=CCC1=NCCO1  2.7
OC/C=C1\N=CCO1  17.3
C/C=N\C(=O)C1CO1  26.0
C1COC(C2CO2)=N1  26.2

C=C=C(C#CCC)C(O)(F)F  0.0
C#CC(=C=CCC)C(O)(F)F  2.0
C=CC1(C#CCC)OC1(F)F  7.3